Computed reactions, easiest found (gas phase, electronic energies; reactants and products apart; closed-shell steps only)

CC(=O)OS.O/C=N\O
1. CC(=O)OSC(O)NO; ΔE -7.8 ± 0.6 kcal/mol, barrier 19.1 ± 0.6 kcal/mol
2. CC(O)(OS)O/N=C\O; ΔE -3.0 ± 0.6 kcal/mol, barrier 36.6 ± 0.6 kcal/mol
3. CC(O)(OS)/C(O)=N/O; ΔE -4.3 ± 0.6 kcal/mol, barrier 75.3 ± 0.7 kcal/mol
4. C.O=C(OS)O/N=C\O; ΔE 2.5 ± 0.6 kcal/mol, barrier 82.7 ± 0.6 kcal/mol

O=C=C1NCC1=S
1. C=C1SC(=O)C1=N; ΔE -31.7 ± 0.5 kcal/mol, barrier 40.8 ± 2.1 kcal/mol
2. O=C=C1N[C@H]2S[C@@H]12; ΔE 10.9 ± 0.5 kcal/mol, barrier 52.8 ± 0.5 kcal/mol
3. O=C=C1N2CC12S; ΔE 39.0 ± 0.5 kcal/mol, barrier 74.6 ± 0.5 kcal/mol

CC1(C)[C@@H](C#CO)[C@H]1F
1. CC1(C)[C@@H](C=C=O)[C@H]1F; ΔE -29.2 ± 0.6 kcal/mol, barrier 59.3 ± 0.6 kcal/mol
2. C=C(C)C(F)/C=C/[C]O; ΔE 13.8 ± 0.7 kcal/mol, barrier 60.4 ± 0.6 kcal/mol